[1,3] hydrogen shift: 6 computed examples (gas phase, no zero-point energy; closed-shell steps only; from a machine-learned potential, ±0.5 kcal/mol)

(reaction energy, barrier; kcal/mol)
- CC/C(C)=N/C(=O)SN → C/C=C(\C)NC(=O)SN: -1, 66
- CCC1=[O+]C(C(C)=O)C=C1 → C=C(O)C1C=CC(CC)=[O+]1: +7, 73
- C=C1NC[SiH2]CC1(O)Cl → CC1=NC[SiH2]CC1(O)Cl: -6, 58
- C=CNN → C/C=N/N: -9, 59
- C=C(C)C=C=C(C)CC → C=C(C)/C=C\C(=C)CC: -5, 71
- C/C=C1/CCCC1=C=CO → C/C=C1/CCC/C1=C\C=O: -24, 47